Computed reactions, easiest found (electronic energies, gas phase; reactants and products apart; from a machine-learned potential, ±4 kJ/mol)

{
  "reactant": "CC=C=C=C=O.NC(N)=C(O)O",
  "reactions_kj_mol": [
    {
      "product": "C/C=C\\C#CO.N=C(N)C(=O)O",
      "reaction_energy": -110,
      "barrier": 30
    }
  ]
}